Computed reactions, easiest found (electronic energies, gas phase; reactants and products apart; closed-shell steps only)

{"reactant": "C/C([SiH3])=[O+]\\[B-](F)(F)F", "reactions_kcal_mol": [{"product": "CC(F)([SiH3])OB(F)F", "barrier": 26, "reaction_energy": 8, "error": 1, "type": "[1,3] shift of a group"}, {"product": "CC(=[SiH2])[OH+][B-](F)(F)F", "barrier": 64, "reaction_energy": 30, "error": 1, "type": "[1,3] hydrogen shift"}]}

{"reactant": "CC1CCC(O)=C=C1O", "reactions_kcal_mol": [{"product": "CC1CCC(O)=CC1=O", "barrier": 19, "reaction_energy": -47, "error": 1, "type": "[1,3] hydrogen shift"}, {"product": "CC1CCC(=O)C=C1O", "barrier": 19, "reaction_energy": -46, "error": 1, "type": "[1,3] hydrogen shift"}, {"product": "C/C=C(/O)C#CO.C=C", "barrier": 66, "reaction_energy": 43, "error": 1, "type": "retro-[4+2] cycloaddition"}, {"product": "C/C=C\\CC(O)=C=CO", "barrier": 72, "reaction_energy": 10, "error": 1}, {"product": "CCCCC(O)=C=C=O", "barrier": 78, "reaction_energy": -11, "error": 1}, {"product": "CCC(C)C(O)=C=C=O", "barrier": 80, "reaction_energy": -13, "error": 1}]}

{"reactant": "P/C(S)=C1/C=C(Cl)NCC1", "reactions_kcal_mol": [{"product": "PC(=S)C1=CC(Cl)NCC1", "barrier": 55, "reaction_energy": 1, "error": 1}, {"product": "PC(=S)C1C=C(Cl)NCC1", "barrier": 56, "reaction_energy": 5, "error": 1}, {"product": "P=C(S)C1C=C(Cl)NCC1", "barrier": 59, "reaction_energy": 5, "error": 1, "type": "[1,3] hydrogen shift"}, {"product": "PC(S)C1=CC(Cl)=NCC1", "barrier": 76, "reaction_energy": 2, "error": 1, "type": "[1,5] hydrogen shift"}]}

{"reactant": "COCO/C=C/c1cccs1", "reactions_kcal_mol": [{"product": "COCO/C=C/C=C=CC=S", "barrier": 102, "reaction_energy": 46, "error": 1}, {"product": "C=C=CC(=S)/C=C/OCOC", "barrier": 108, "reaction_energy": 42, "error": 1}]}

{"reactant": "BO.O=C(CBr)OP(=O)(O)O", "reactions_kcal_mol": [{"product": "O=C(CBr)O[PH](O)(O)OBO", "barrier": 9, "reaction_energy": -23, "error": 1, "type": "addition"}, {"product": "BOC(=O)CBr.O=P(O)(O)O", "barrier": 17, "reaction_energy": 2, "error": 1}, {"product": "BOP(O)(O)(O)OC(=O)CBr", "barrier": 21, "reaction_energy": -1, "error": 1, "type": "addition"}, {"product": "OC1(CBr)O[BH2-]O[P+](O)(O)O1", "barrier": 23, "reaction_energy": -9, "error": 1}]}

{"reactant": "CCPF", "reactions_kcal_mol": [{"product": "CC=P.F", "barrier": 66, "reaction_energy": 35, "error": 1, "type": "loss of hydrogen fluoride"}, {"product": "C1CP1.F", "barrier": 77, "reaction_energy": 34, "error": 1, "type": "loss of hydrogen fluoride"}, {"product": "C/C=P/F.[H][H]", "barrier": 82, "reaction_energy": 31, "error": 1, "type": "loss of hydrogen"}, {"product": "C.C=PF", "barrier": 91, "reaction_energy": 16, "error": 2, "type": "loss of methane"}]}